Calculated relative energies of isomers, kJ/mol (electronic energies, gas phase; best shapes found; machine-learned potential)

isomer,energy
CC(COC=O)C(C)(C)O,0
CC(CO)C(C)(C)OC=O,14 ± 2
C[C@H]1CO[C@@H](O)OC1(C)C,15 ± 2
C=C(C)C(C)COC(O)O,69 ± 2

isomer,energy
C=C1CC(O)C(=O)C1=O,0
C=C(C)C(=O)C(=O)C=O,41 ± 2
C=C1COCC(=O)C1=O,44 ± 2
CC(=C=O)COC=C=O,161 ± 2
CC1=C2OC(OC1)C2=O,254 ± 2

isomer,energy
C/C(=C\C(=N)O)CC=O,0
C=C1C[C@H](O)[C@@H]1C(N)=O,1 ± 3
C=C(C)C(C=O)C(=N)O,6 ± 3
C=C(/C=C(\N)O)CC=O,37 ± 3
C=C1C[C@H](O)[C@@H]1C(=N)O,59 ± 3
C[C@@]12C[C@H](O)[C@@H]1C(O)=N2,92 ± 3

isomer,energy
CC1=C(C)OC(C)(C)C1,0
CC1=C[C@H](C)[C@](C)(O)C1,1 ± 2
C=C1C[C@H](C)[C@](C)(O)C1,14 ± 2
C=C1C[C@H](C)[C@@](C)(O)C1,16 ± 2
C=C(C)CC(C)C(C)=O,27 ± 2
C=C(C)C/C(C)=C(/C)O,65 ± 2
C=C(C)CC(C)C(=C)O,73 ± 2
C=C(C)CO/C(C)=C/C,113 ± 2
C=C(C)CO/C(C)=C\C,116 ± 2

isomer,energy
CNCCCC(N)=S,0
CN1CCCC1(N)S,6 ± 2
CNCCCC(=N)S,51 ± 2

isomer,energy
C/N=C(\C)CN(C)S,0
CNC1(C)CN(C)S1,11 ± 2
CN/C(C)=C/N(C)S,12 ± 2

isomer,energy
CN/C(N)=C1/CC(C)CC1=O,0
COC1=C(C(=N)N)CC(C)C1,78 ± 3
CO[C@]12C[C@@H](C)C[C@H]1C(=N)N2,112 ± 3

isomer,energy
C/C=C\C=C(\SC)C(C)=S,0
CCC=C=C(SC)C(C)=S,55 ± 3
C=C(S)C(=C=CCC)SC,71 ± 3
C/C=C\C1=C(SC)C1(C)S,108 ± 3

isomer,energy
CCC(C=O)CN=C=O,0
CCC1C=NC(=O)OC1,7 ± 3
CC/C(=C/O)CN=C=O,30 ± 3
C=NC(=O)O/C=C/CC,80 ± 3

isomer,energy
C/N=C/C=S,0
C=NC(=C)S,12 ± 1
C/N=C1/CS1,16 ± 1